[1,4] hydrogen shift, calculated barrier and reaction energy (gas phase, electronic energies; closed-shell steps only)

barrier, reaction energy in kcal/mol
C[BH-](C#N)[OH+][C-]1CC=[S+]C1 | C[BH-](C#N)/[O+]=C1/CCSC1 | 11.0 ± 2.1 | -77.9 ± 2.1
CC(F)N=C=C(O)F | CC(F)[NH+]=C=C([O-])F | 27.1 ± 0.6 | -10.4 ± 0.6
CO/N=C(/C)N1C=C1 | C=C([N-]OC)[N+]1=CC1 | 40.5 ± 0.6 | 23.9 ± 2.1
CNCC#CC(C)=S | C=[NH+]CC=C=C(C)[S-] | 46.6 ± 0.6 | 40.7 ± 2.1
C=C/C=C/SC | C=CC/C=[S+]/[CH2-] | 87.6 ± 2.0 | 41.0 ± 0.4
C=C/C=C/SC | C/C=C\[C]SC | 60.2 ± 0.4 | 40.2 ± 0.4
C=C(/C=C/C(F)(F)F)OC | C=[O+][C-](C)/C=C/C(F)(F)F | 59.2 ± 0.7 | 39.6 ± 0.7
Br/C=C1\CCO1 | BrCC1=[O+][CH-]C1 | 83.4 ± 0.5 | 45.1 ± 0.5
CC1CONC(=C=S)N1 | CC1CON=C([C]S)N1 | 28.5 ± 0.6 | 16.7 ± 0.6
C=C/C=C/P(C)C | C=CCC=P(=C)C | 82.5 ± 2.1 | 40.2 ± 0.5
ONC1CN=CNC1 | O[N-]C1CNC=[NH+]C1 | 60.5 ± 0.6 | 56.2 ± 0.6
C[C@H]1C[C@H](Br)C(F)=C=N1 | CC1=N[C][C@H](F)[C@@H](Br)C1 | 47.1 ± 0.6 | 2.2 ± 0.6